Easiest reactions found, calculated (gas phase, no zero-point energy; products apart; machine-learned potential, ±3 kJ/mol)

reactant: COC(C)(O)CCSP
product: CC(=O)CCSP.CO
barrier: 187 kJ/mol
reaction energy: 43 kJ/mol

reactant: COC(C)(O)CCSP
product: C=C(CCSP)OC.O
barrier: 275 kJ/mol
reaction energy: 69 kJ/mol

reactant: COC(C)(O)CCSP
product: C/C(O)=C/CSP.CO
barrier: 292 kJ/mol
reaction energy: 76 kJ/mol

reactant: COC(C)(O)CCSP
product: C/C(O)=C\CSP.CO
barrier: 295 kJ/mol
reaction energy: 92 kJ/mol

reactant: COC(C)(O)CCSP
product: CO/C(C)=C/CSP.O
barrier: 322 kJ/mol
reaction energy: 67 kJ/mol

reactant: COC(C)(O)CCSP
product: CCSP.COC(C)=O
barrier: 337 kJ/mol
reaction energy: -15 kJ/mol

reactant: COC(C)(O)CCSP
product: C.COC(=O)CCSP
barrier: 352 kJ/mol
reaction energy: -21 kJ/mol